Loss of methanethiol, calculated barrier (gas phase, electronic energies; closed-shell steps only; from a machine-learned potential, ±0.6 kcal/mol)

(barrier; kcal/mol)
CC[C@H](C=O)[C@H](S)SC>>CCC(C=O)C=S.CS  37.5
BCC(C)(O)SC>>BCC(C)=O.CS  47.4
CS[C@](O)(C=O)[C@@H](C)CS>>CC(CS)C(=O)C=O.CS  49.5
CS[C@]1(N)C[C@H](C)O[C@@H]1N>>CS.C[C@H]1CC(=N)[C@@H](N)O1  53.2
CC[C@H](C=O)[C@H](S)SC>>CC/C(C=O)=C\S.CS  62.1
CSCCC[SiH3]>>C=CC[SiH3].CS  70.0
CS[C@]1(C)CC[C@@H]1C>>C=C1CCC1C.CS  71.6
CS[C@]1(C)CC[C@@H]1C>>CC1=CCC1C.CS  71.7
CS[C@]1(N)C[C@H](C)O[C@@H]1N>>CS.C[C@H]1C=C(N)[C@@H](N)O1  72.6
CO[C@H](C)[C@@H](SC)[C@@H](C)O>>CO/C(C)=C\C(C)O.CS  72.8